Isomers, calculated energies in kJ/mol (electronic energies, gas phase; best shapes found)

C=C1CC=C(CC)C1/C=N/S < CCC1=CC[C@@H]2C[C@]12/C=N/S < CCC1=C[C@@H]2C[C@@H]2[C@H]1/C=N/S < CCC1=CC[C@@]2(C)[C@H](N=S)[C@@H]12
0, 21 ± 3, 29 ± 3, 71 ± 9

---

CC1=C(Br)C(Cl)P1C < CP1C=C(Br)C1(C)Cl < C/P=C(C)/C(Br)=C/Cl < C/P=C(C)\C(Br)=C\Cl < CC1=C(Br)C1P(C)Cl < CC1=C(C(Cl)Br)P1C < CC1(Br)C2=P1(C)C2Cl
0, 8 ± 2, 44 ± 2, 45 ± 2, 78 ± 2, 94 ± 2, 197 ± 2

---

CC[C@@H]1S[C@H]2CO[C@@H]1S2 < CCC1=CSC(CO)S1 < CCC(=S)CS/C=C/O < CCC(C=S)S/C=C/O < CCC1C=[S+][C-](CO)S1 < CCC(=C/[S-])/[S+]=C\CO
0, 2 ± 3, 78 ± 3, 86 ± 3, 155 ± 3, 207 ± 3

---

C=C(N)C(=O)F < CC(=N)C(=O)F < NC(=C=O)CF < C=C1NC1(O)F ≈ NC1=C(F)OC1 < N=C1CC1(O)F
0, 1 ± 2, 125 ± 2, 203 ± 2, 203 ± 2, 205 ± 2